Easiest reactions found, calculated (electronic energies, gas phase; products apart; closed-shell steps only; machine-learned potential)

From NC1=NO[C@H]2C[C@@H]12
1. NC1=NC1CC=O; Ea = 41.9 ± 2.1 kcal/mol, reaction energy -14.9 ± 0.5 kcal/mol
2. N=C1NO[C@H]2C[C@@H]12; Ea = 57.0 ± 0.5 kcal/mol, reaction energy +10.8 ± 0.5 kcal/mol  ([1,3] hydrogen shift)
3. C=C/C=C(/N)N=O; Ea = 58.7 ± 2.1 kcal/mol, reaction energy +12.1 ± 0.5 kcal/mol
4. Cc1conc1N; Ea = 62.8 ± 2.1 kcal/mol, reaction energy -28.3 ± 0.5 kcal/mol
5. N/C(=N/O)C1C=C1; Ea = 79.7 ± 0.5 kcal/mol, reaction energy +34.1 ± 0.5 kcal/mol
6. C=CC(=N)N.[C-]#[O+]; Ea = 103.3 ± 0.5 kcal/mol, reaction energy -37.2 ± 0.5 kcal/mol  (loss of carbon monoxide)
From C[C@H]([C@@H](C)O)[C@H](N)CCC=O
1. C[C@@H](O)[C@@H](C)/C=C\CC=O.N; Ea = 72.6 ± 0.8 kcal/mol, reaction energy +17.2 ± 0.8 kcal/mol  (loss of ammonia)
From CC/C=C(\Cl)OC(O)(O)S
1. CCCC(=O)Cl.O=C(O)S; Ea = 20.3 ± 0.7 kcal/mol, reaction energy -28.9 ± 0.7 kcal/mol
2. CC/C=C(/O)Cl.O=C(O)S; Ea = 27.1 ± 0.7 kcal/mol, reaction energy -9.1 ± 0.7 kcal/mol
3. CC/C=C(\Cl)OC(=O)O.S; Ea = 33.5 ± 0.7 kcal/mol, reaction energy -9.8 ± 0.7 kcal/mol  (loss of hydrogen sulfide)
4. CC/C=C(\Cl)OC(=O)S.O; Ea = 43.0 ± 0.7 kcal/mol, reaction energy -5.7 ± 0.7 kcal/mol  (loss of water)
From C#CC(N)(C#CC)CO
1. C=C=C(N)C#CC.C=O; Ea = 44.2 ± 0.6 kcal/mol, reaction energy +15.0 ± 0.7 kcal/mol  (loss of formaldehyde)
2. C#CC(N)=C=CC.C=O; Ea = 46.3 ± 0.6 kcal/mol, reaction energy +17.9 ± 0.6 kcal/mol  (loss of formaldehyde)
3. C=C=C1C(=C)C1(N)CO; Ea = 51.3 ± 0.6 kcal/mol, reaction energy +8.7 ± 0.7 kcal/mol
4. CC#CC12COC[C-]1[NH2+]2; Ea = 77.1 ± 0.7 kcal/mol, reaction energy +30.3 ± 0.6 kcal/mol
5. C=C1OCC1(N)C#CC; Ea = 78.2 ± 0.6 kcal/mol, reaction energy -9.2 ± 0.6 kcal/mol
6. CC#CC1(N)C=COC1; Ea = 79.9 ± 0.6 kcal/mol, reaction energy -25.2 ± 0.6 kcal/mol
7. C#CC(N)C#CC.C=O; Ea = 86.9 ± 0.6 kcal/mol, reaction energy +23.1 ± 0.6 kcal/mol  (loss of formaldehyde)